Calculated reactions, lowest barriers found (gas phase, electronic energies; products apart, ions in contact; closed-shell steps only; from a machine-learned potential)

C/C=C1/CC1(C)OC
- C=O.CCC1=C(C)C1: barrier 2.46 ± 0.01 eV   ΔE 0.93 ± 0.01 eV  (loss of formaldehyde)
- COC(C)C1=C(C)C1: barrier 3.27 ± 0.01 eV   ΔE 0.46 ± 0.01 eV  ([1,3] shift of a group)
- C.C=CC1=C(OC)C1: barrier 4.28 ± 0.02 eV   ΔE 1.33 ± 0.01 eV  (loss of methane)

* * *

C/C=C(\CC)C(=S)Cl
- CCC1=C(Cl)SC1C: barrier 1.26 ± 0.03 eV   ΔE 0.17 ± 0.02 eV  (ring closure (ring of 4))
- C=C/C(CC)=C(\S)Cl: barrier 2.32 ± 0.02 eV   ΔE 0.30 ± 0.02 eV  ([1,5] hydrogen shift)
- CCC1(C(=S)Cl)CC1: barrier 3.07 ± 0.09 eV   ΔE 0.36 ± 0.02 eV
- C.C=CC(=C)C(=S)Cl: barrier 3.57 ± 0.02 eV   ΔE 1.08 ± 0.02 eV  (loss of methane)

* * *

ONSCC(=S)CF
- FCC(=S)C=S.NO: barrier 1.84 ± 0.02 eV   ΔE 0.73 ± 0.02 eV
- ON1SCC1(S)CF: barrier 2.47 ± 0.02 eV   ΔE 0.23 ± 0.03 eV
- ONS/C=C(/S)CF: barrier 2.48 ± 0.02 eV   ΔE 0.16 ± 0.03 eV  ([1,3] hydrogen shift)
- FCC(=S)CS.N=O: barrier 2.69 ± 0.03 eV   ΔE 1.04 ± 0.02 eV

* * *

C=C[C@](N)(O)[C@](C)(Cl)NC
- C=CC(N)(O)/C(C)=[NH+]\C.[Cl-]: barrier 1.12 ± 0.03 eV   ΔE 0.53 ± 0.03 eV  (dissociation)
- C=CC(=O)C(C)(Cl)NC.N: barrier 1.70 ± 0.03 eV   ΔE 0.39 ± 0.03 eV  (loss of ammonia)
- C=CC(=N)C(C)(Cl)NC.O: barrier 2.60 ± 0.03 eV   ΔE 0.61 ± 0.03 eV  (loss of water)

* * *

CC1COC1(C)C
- C=O.CC=C(C)C: barrier 2.59 ± 0.01 eV   ΔE 0.61 ± 0.01 eV  (retro-[2+2] cycloaddition)
- C=C(C)C(C)CO: barrier 2.68 ± 0.01 eV   ΔE -0.20 ± 0.01 eV
- C=CC.CC(C)=O: barrier 2.84 ± 0.01 eV   ΔE 0.12 ± 0.01 eV  (retro-[2+2] cycloaddition)
- C[C-]1C[OH+]C1(C)C: barrier 3.99 ± 0.01 eV   ΔE 3.87 ± 0.01 eV  (hydrogen shift)

* * *

O=CN(CCO)CC(F)F
- OC1OCCN1CC(F)F: barrier 2.16 ± 0.03 eV   ΔE 0.38 ± 0.03 eV
- O=COCCNCC(F)F: barrier 2.58 ± 0.03 eV   ΔE 0.22 ± 0.03 eV
- C=CN(C=O)CC(F)F.O: barrier 2.88 ± 0.03 eV   ΔE 0.40 ± 0.03 eV  (loss of water)
- F.O=CN(/C=C/F)CCO: barrier 3.32 ± 0.03 eV   ΔE 0.94 ± 0.03 eV  (loss of hydrogen fluoride)
- OCCNCC(F)F.[C-]#[O+]: barrier 3.72 ± 0.03 eV   ΔE 0.76 ± 0.03 eV  (loss of carbon monoxide)
- O=CN(CCO)C(F)CF: barrier 3.99 ± 0.03 eV   ΔE 0.30 ± 0.03 eV
- CCO.O=C=NCC(F)F: barrier 4.05 ± 0.03 eV   ΔE 0.46 ± 0.03 eV  (loss of ethanol)
- C=O.CN(C=O)CC(F)F: barrier 4.31 ± 0.03 eV   ΔE 0.85 ± 0.03 eV  (loss of formaldehyde)